Easiest reactions found, calculated (electronic energies, gas phase; products apart; closed-shell steps only)

Reactant: COC1=N[C@@H](N)C[C@@]12CO2
Product: COC1=C(CO)CC(N)=N1
Barrier: 63.5 ± 0.9 kcal/mol
Reaction energy: -15.6 ± 0.7 kcal/mol

Reactant: COC1=N[C@@H](N)C[C@@]12CO2
Product: COC(=N)C1(CC=N)CO1
Barrier: 66.0 ± 0.7 kcal/mol
Reaction energy: 11.0 ± 0.7 kcal/mol

Reactant: COC1=N[C@@H](N)C[C@@]12CO2
Product: CO[C@@]1(/N=C\N)C[C@@]12CO2
Barrier: 84.8 ± 2.1 kcal/mol
Reaction energy: 40.2 ± 0.7 kcal/mol


Reactant: C[C@@H]1C(=C=C=O)N[C@@H]1C
Product: C/C=C\C.N=C=C=C=O
Barrier: 51.0 ± 0.6 kcal/mol
Reaction energy: 17.0 ± 0.6 kcal/mol

Reactant: C[C@@H]1C(=C=C=O)N[C@@H]1C
Product: C[C@@H]1C(C=C=O)=N[C@@H]1C
Barrier: 53.1 ± 0.6 kcal/mol
Reaction energy: -6.0 ± 0.6 kcal/mol

Reactant: C[C@@H]1C(=C=C=O)N[C@@H]1C
Product: C=CC(C)NC#CC=O
Barrier: 60.6 ± 0.7 kcal/mol
Reaction energy: 18.2 ± 0.7 kcal/mol

Reactant: C[C@@H]1C(=C=C=O)N[C@@H]1C
Product: CC1=C(C=C=O)NC1C
Barrier: 75.7 ± 0.6 kcal/mol
Reaction energy: 2.9 ± 0.6 kcal/mol

Reactant: C[C@@H]1C(=C=C=O)N[C@@H]1C
Product: C=CC(C)C(=N)C=C=O
Barrier: 78.3 ± 0.6 kcal/mol
Reaction energy: -10.4 ± 0.6 kcal/mol

Reactant: C[C@@H]1C(=C=C=O)N[C@@H]1C
Product: C/C=N\C(=C=C=O)CC
Barrier: 117.1 ± 0.6 kcal/mol
Reaction energy: 3.4 ± 0.6 kcal/mol